Easiest reactions found, calculated (gas phase, electronic energies; reactants and products apart; closed-shell steps only)

Reactions of C=C(C)CC(=O)OC(C)=O.F

| product | barrier (eV) | reaction energy (eV) |
|---|---|---|
| C=C(C)CC(=O)OC(C)(O)F | 1.54 ± 0.03 | -0.42 ± 0.03 |
| CC(=O)OC(=O)CC(C)(C)F | 1.88 ± 0.03 | -0.75 ± 0.03 |
| CC(=O)OC(=O)CC(C)CF | 2.29 ± 0.03 | -0.52 ± 0.03 |

* * *

Reactions of CC(=O)OC(=O)CCl.F

| product | barrier (eV) | reaction energy (eV) |
|---|---|---|
| CC(=O)F.O=C(O)CCl | 0.63 ± 0.03 | -0.22 ± 0.03 |
| CC(O)(F)OC(=O)CCl | 1.46 ± 0.03 | -0.38 ± 0.03 |
| CC(=O)OC(O)(F)CCl | 1.64 ± 0.03 | -0.45 ± 0.03 |

* * *

Reactions of CC(=O)OC(=O)CC1CO1.F

| product | barrier (eV) | reaction energy (eV) |
|---|---|---|
| CC(=O)F.O=C(O)CC1CO1 | 0.58 ± 0.03 | -0.28 ± 0.03 |
| CC(=O)O[C@@](O)(F)C[C@@H]1CO1 | 1.37 ± 0.03 | -0.42 ± 0.03 |
| CC(=O)O[C@@](O)(F)C[C@H]1CO1 | 1.53 ± 0.03 | -0.44 ± 0.03 |

* * *

Reactions of C=CCCC(=O)OC(C)=O.F

| product | barrier (eV) | reaction energy (eV) |
|---|---|---|
| CC(=O)OC(=O)CCC(C)F | 1.83 ± 0.03 | -0.77 ± 0.03 |
| CC(=O)OC(=O)CCCCF | 2.29 ± 0.03 | -0.59 ± 0.03 |

* * *

Reactions of CC(=O)OC(=O)Cc1ccc(C#N)cc1.F

| product | barrier (eV) | reaction energy (eV) |
|---|---|---|
| CC(=O)O.N#Cc1ccc(CC(=O)F)cc1 | 1.39 ± 0.05 | -0.23 ± 0.05 |
| CC(=O)OC(=O)F.Cc1ccc(C#N)cc1 | 3.32 ± 0.05 | +0.20 ± 0.05 |
| C.N#Cc1ccc(CC(=O)OC(=O)F)cc1 | 3.41 ± 0.05 | +0.21 ± 0.05 |

* * *

Reactions of C=CCC(=O)OC(C)=O.F

| product | barrier (eV) | reaction energy (eV) |
|---|---|---|
| C=CCC(=O)O.CC(=O)F | 0.58 ± 0.03 | -0.27 ± 0.03 |
| C=CCC(=O)F.CC(=O)O | 1.36 ± 0.03 | -0.27 ± 0.03 |
| C=CCC(=O)OC(C)(O)F | 1.37 ± 0.03 | -0.46 ± 0.03 |
| C[C@@H]1CC(=O)O[C@](C)(F)O1 | 1.96 ± 0.03 | -0.86 ± 0.03 |
| CC(=O)OC(=O)CC(C)F | 1.99 ± 0.03 | -0.75 ± 0.03 |

* * *

Reactions of CC(=O)OC(=O)CC1CO1.OO

| product | barrier (eV) | reaction energy (eV) |
|---|---|---|
| CC(=O)O.O=C(CC1CO1)OO | 0.63 ± 0.02 | -0.69 ± 0.02 |
| CC(=O)OC(=O)CC(O)COO | 2.28 ± 0.02 | -1.44 ± 0.02 |
| CC(=O)OC(=O)OO.CC1CO1 | 3.15 ± 0.02 | -0.15 ± 0.02 |

* * *

Reactions of CC#CCC(=O)OC(C)=O.OO

| product | barrier (eV) | reaction energy (eV) |
|---|---|---|
| C/C=C(\CC(=O)OC(C)=O)OO | 2.23 ± 0.02 | -1.29 ± 0.02 |

* * *

Reactions of CC(=O)OC(=O)Cc1ccc(Cl)cc1.S

| product | barrier (eV) | reaction energy (eV) |
|---|---|---|
| CC(O)(S)OC(=O)Cc1ccc(Cl)cc1 | 1.84 ± 0.05 | -0.26 ± 0.05 |
| CC(=O)OC(=O)CC1=CCC(S)(Cl)C=C1 | 2.75 ± 0.10 | +0.58 ± 0.05 |
| CC(=O)OC(=O)S.Cc1ccc(Cl)cc1 | 3.32 ± 0.05 | +0.07 ± 0.05 |
| C.O=C(S)OC(=O)Cc1ccc(Cl)cc1 | 3.50 ± 0.05 | +0.10 ± 0.05 |

* * *

Reactions of C#CCCC(=O)OC(C)=O.S

| product | barrier (eV) | reaction energy (eV) |
|---|---|---|
| C#CCCC(O)(S)OC(C)=O | 1.78 ± 0.03 | -0.26 ± 0.03 |
| C=C(S)CCC(=O)OC(C)=O | 2.31 ± 0.03 | -1.48 ± 0.03 |

* * *

Reactions of COCCC(=O)OC(C)=O.S

| product | barrier (eV) | reaction energy (eV) |
|---|---|---|
| CC(=O)O.COCCC(=O)S | 1.11 ± 0.03 | -0.22 ± 0.03 |
| COCCC(=O)OC(C)(O)S | 1.86 ± 0.03 | -0.20 ± 0.03 |

* * *

Reactions of CC(=O)OC(=O)CC(F)F.S

| product | barrier (eV) | reaction energy (eV) |
|---|---|---|
| CC(O)(S)OC(=O)CC(F)F | 1.77 ± 0.03 | -0.23 ± 0.03 |
| CC(=O)OC(O)(S)CC(F)F | 1.85 ± 0.03 | -0.22 ± 0.03 |